Lowest calculated barriers found (gas phase, no zero-point energy; products apart)

reaction, barrier, reaction energy (kcal/mol)
CC1=C(Cl)C(Br)C1 >> C=C(C)/C(Cl)=C/Br  34.7 ± 0.5  -2.2 ± 0.5
CC1=C(Cl)C(Br)C1 >> Br.C=C1CC=C1Cl  47.0 ± 0.5  24.9 ± 0.5
CC1=C(Cl)C(Br)C1 >> CC1(Br)CC=C1Cl  47.8 ± 0.5  2.0 ± 0.5
CC1=C(Cl)C(Br)C1 >> Br.CC1=C(Cl)C=C1  62.7 ± 0.5  57.9 ± 0.5
CC1=C(Cl)C(Br)C1 >> CC1=C(Cl)C1CBr  75.0 ± 2.1  27.2 ± 0.5
CC1=C(Cl)C(Br)C1 >> C/C(Cl)=C1\CC1Br  88.6 ± 0.6  15.4 ± 0.5